Computed barriers for different R in [R]CN(C)[N+](=O)[O-] (electronic energies, gas phase; products apart; lowest routes found; machine-learned potential)

R = dihydroxyboryl: CN(CB(O)O)[N+](=O)[O-] → C/N=C/B(O)O.O=NO

| R | barrier (kcal/mol) | reaction energy (kcal/mol) |
|---|---|---|
| dihydroxyboryl | 45.8 ± 0.6 | 1.2 ± 0.6 |
| trimethylsilyl | 45.8 ± 0.7 | 4.2 ± 0.7 |
| formyl | 47.8 ± 0.6 | 0.8 ± 0.6 |
| silyl | 48.1 ± 0.5 | 4.7 ± 0.5 |
| 4-pyridyl | 48.5 ± 0.9 | -1.5 ± 0.8 |
| isopropenyl | 49.3 ± 0.7 | -2.1 ± 0.6 |
| 2-thienyl | 50.7 ± 0.8 | -0.6 ± 0.8 |
| cyclobutyl | 50.8 ± 0.7 | 1.4 ± 0.7 |
| allyl | 51.3 ± 0.7 | 2.0 ± 0.6 |
| methylsulfinyl | 51.9 ± 0.7 | 4.8 ± 0.6 |
| H | 51.9 ± 0.5 | 5.0 ± 0.4 |
| fluoromethyl | 52.5 ± 0.6 | 3.7 ± 0.6 |
| hydroxymethyl | 52.9 ± 0.6 | 0.1 ± 0.6 |
| 2-hydroxyethyl | 52.9 ± 0.6 | 0.2 ± 0.6 |
| amino | 53.1 ± 0.5 | -5.5 ± 0.5 |